[1,4] hydrogen shift, calculated barrier (gas phase, electronic energies; closed-shell steps only; from a machine-learned potential)

(barrier; kcal/mol)
CC=C=C(C#N)N(C)N → C/C=C/[C-](C#N)[N+](C)=N: 28.8 ± 0.6
C/C=C/P(CC)C(=S)OS → C/C=C/P(CC)C(=[SH+])O[S-]: 33.2 ± 0.7
[NH2+]=C1CC2CO[BH-]1C2 → N=C1CC2C[OH+][BH-]1C2: 35.6 ± 0.6
CC1=C(N(C)N)CCO1 → CC1OCC/C1=[N+](\C)[NH-]: 43.1 ± 0.6
C=C(CCCl)N(C)N → [CH2-]/[N+](N)=C(\C)CCCl: 50.9 ± 0.6
CC(=S)C1(C)C=NC=C1C → C=C([S-])[C@]1(C)C=[N+]=C[C@H]1C: 59.7 ± 2.1